Substituent effects on [R]CN with isoprene (addition), calculated (gas phase, electronic energies; relative to separate molecules; closed-shell steps only; lowest routes found; ±0.03 eV)

R = oxiranyl: C=CC(=C)C.NCC1CO1 → C=C(C)[C@@H](C)NC[C@@H]1CO1

R,barrier / eV,reaction energy / eV
cyanomethyl,2.49,-0.67
oxiranyl,2.53,-0.65
dimethylphosphino,2.55,-0.66
methoxy,2.61,-0.63
acetamido,2.68,-0.67
aminomethyl,2.70,-0.61